Isomers by computed energy, kcal/mol (electronic energies, gas phase; best shapes found; ±0.8 kcal/mol)

| isomer | energy |
|---|---|
| CC1CC(=N)C2(OCCO2)O1 | 0.0 |
| CC(C)OCCOC(=O)C#N | 3.0 |
| CC(C)OC1(C#N)OCCO1 | 7.9 |
| CC(C)OC(C#N)OCC=O | 18.7 |
| CC(C)O[C@@]12[C]N[C@@H](CO1)O2 | 47.7 |
| CC(C)OC(=C=N)OCC=O | 49.7 |

| isomer | energy |
|---|---|
| CC[C@@]1(O)C[C@@H](C)C=N1 | 0.0 |
| CCC(=O)CC(C)C=N | 4.1 |
| CC/C(O)=C/C(C)C=N | 17.6 |